Lowest calculated barriers found (gas phase, electronic energies; products apart; closed-shell steps only)

**C=C=C1CC(=C)N[SiH]1C**
  C=C=C1CC(C)=N[SiH]1C   Ea = 66 ± 1 kcal/mol; ΔE -2 ± 1 kcal/mol
  C=CC1=[Si](C)NC(=C)C1   Ea = 66 ± 1 kcal/mol; ΔE 13 ± 1 kcal/mol

**C/N=C\CC(O)C(=O)OC**
  C/N=C\C[C@@H]1O[C@]1(O)OC   Ea = 56 ± 1 kcal/mol; ΔE 34 ± 1 kcal/mol
  CO[C@@]1(O)[C@H](O)C=CN1C   Ea = 75 ± 1 kcal/mol; ΔE 9 ± 1 kcal/mol
  C/N=C\C/C(O)=C(\O)OC   Ea = 80 ± 1 kcal/mol; ΔE 28 ± 1 kcal/mol

**C[C@@]1(S)SC[C@H](S)[C@@H]1O**
  CC1([S-])[SH+]CC(S)C1O   Ea = 39 ± 1 kcal/mol; ΔE 35 ± 1 kcal/mol
  C=C1SC[C@H](S)[C@@H]1O.S   Ea = 55 ± 1 kcal/mol; ΔE 19 ± 1 kcal/mol
  CC1(S)[SH+]C[C-](S)C1O   Ea = 80 ± 1 kcal/mol; ΔE 79 ± 1 kcal/mol
  CC(S)(C=O)SCCS   Ea = 85 ± 1 kcal/mol; ΔE 12 ± 1 kcal/mol

**C=C1C=CCC(O)NO1**
  CC(=O)/C=C\CC(=N)O   Ea = 36 ± 1 kcal/mol; ΔE -53 ± 1 kcal/mol
  C=C1C=CCC=NO1.O   Ea = 56 ± 1 kcal/mol; ΔE 9 ± 1 kcal/mol
  C=CCC(=C)ONC=O   Ea = 62 ± 1 kcal/mol; ΔE 3 ± 1 kcal/mol

**CCC(C)C(=O)P**
  CCC(C)C(O)=P   Ea = 47 ± 1 kcal/mol; ΔE 6 ± 1 kcal/mol
  CC[C@@H](C)[C@@H]1OP1   Ea = 66 ± 2 kcal/mol; ΔE 7 ± 1 kcal/mol
  CC/C(C)=C(\O)P   Ea = 71 ± 1 kcal/mol; ΔE 9 ± 1 kcal/mol
  CCCC.O=C=P   Ea = 75 ± 1 kcal/mol; ΔE 11 ± 1 kcal/mol

**CC[C@@](C)(P)[C@](C)(O)OC**
  CCC(C)(P)C(C)=O.CO   Ea = 43 ± 1 kcal/mol; ΔE 8 ± 1 kcal/mol
  CCC(C)P.COC(C)=O   Ea = 79 ± 1 kcal/mol; ΔE -4 ± 1 kcal/mol
  C.CCC(C)(P)C(=O)OC   Ea = 80 ± 1 kcal/mol; ΔE -6 ± 1 kcal/mol